Lowest calculated barriers found (gas phase, no zero-point energy; relative to separate molecules; ±0.8 kcal/mol)

# NCC(=O)Cl.Oc1ccccc1
  NC[C@@](O)(Cl)[C@H]1C=CC=CC1=O   energy change +7 kcal/mol, barrier 27 kcal/mol  (addition)
  O=C(Cl)CNC1(O)C=CCC=C1   energy change +15 kcal/mol, barrier 58 kcal/mol  (addition)
  NC[C@@H](Cl)O[C@H]1C=CC=CC1=O   energy change +23 kcal/mol, barrier 62 kcal/mol  (addition)
  O=C(Cl)CNC1C=C(O)C=CC1   energy change +17 kcal/mol, barrier 69 kcal/mol  (addition)
  O=C(Cl)CNC1(O)C=CC=CC1   energy change +14 kcal/mol, barrier 70 kcal/mol  (addition)
  O=C(Cl)CNC1CC=CC=C1O   energy change +14 kcal/mol, barrier 73 kcal/mol  (addition)